Computed reactions, easiest found (gas phase, electronic energies; products apart, ions in contact; machine-learned potential)

Reactions of C[C@H](CF)/C(Cl)=N/[C@@H](N)F
* CC(CF)/C(Cl)=N/C=N.F, activation energy 178 ± 3 kJ/mol, ΔE +63 ± 3 kJ/mol
* C=C(C)/C(Cl)=N/C(N)F.F, activation energy 292 ± 3 kJ/mol, ΔE +49 ± 3 kJ/mol
* C/C(CF)=C(\Cl)NC(N)F, activation energy 325 ± 3 kJ/mol, ΔE +32 ± 3 kJ/mol

* * *

Reactions of CN1OPOC1N=S
* CN(/C=N\S)OP=O, activation energy 96 ± 9 kJ/mol, ΔE -142 ± 9 kJ/mol
* C=NOPO/C=N/S, activation energy 105 ± 9 kJ/mol, ΔE -65 ± 9 kJ/mol

* * *

Reactions of C/C(=C\N)COCCl
* C=C(C)C(N)Cl.C=O, activation energy 127 ± 2 kJ/mol, ΔE +57 ± 2 kJ/mol
* C=C(C)C=[NH2+].C=O.[Cl-], activation energy 128 ± 2 kJ/mol, ΔE +54 ± 2 kJ/mol
* CC1=C(N)COC1.Cl, activation energy 241 ± 2 kJ/mol, ΔE +11 ± 2 kJ/mol
* C=C(C=N)COCCl.[H][H], activation energy 291 ± 2 kJ/mol, ΔE +144 ± 2 kJ/mol
* C/C(C=O)=C\N.CCl, activation energy 366 ± 3 kJ/mol, ΔE -4 ± 2 kJ/mol